Loss of methanol, calculated barrier (electronic energies, gas phase; closed-shell steps only; machine-learned potential)

barrier in kJ/mol
BNO[C@H](C)[C@](C)(N)OC | BNOC(C)C(C)=N.CO | 231 ± 3
C=NC(N)(S)OC | C=NC(=N)S.CO | 208 ± 2
COOCC(O)CO | CO.O=CC(O)CO | 188 ± 8
CO/C(N)=C1\CC1F | CO.N=C=C1CC1F | 255 ± 2
CC/C(F)=C(\F)COC | C=C(F)/C(F)=C/C.CO | 335 ± 3
CNC(OC)C1(C)CNC1 | C/N=C/C1(C)CNC1.CO | 232 ± 3
COC(O)(F)OCN | CO.NCOC(=O)F | 180 ± 2
COC1C=CCP1 | CO.c1cc[pH]c1 | 274 ± 2
NC/C=C(\N)C(S)CO | CO.NC/C=C(\N)C=S | 317 ± 9
CON1CNNC1Br | BrC1=NCNN1.CO | 260 ± 2
COC1(C)CC2=C1C2 | C=C1CC2=C1C2.CO | 305 ± 1
COC1C=CCP1 | C1=CCP=C1.CO | 212 ± 2